Computed reactant, transition state and product (gas phase, no zero-point energy; ±3 kJ/mol)

CC(=O)CC(=O)C[N+](=O)[O-] → C=[N+]([O-])OC(=O)CC(C)=O ([1,3] shift of a group)

Start (Å)
C 0.61 0.61 0.58
C 1.12 0.68 -0.84
O 2.26 1.00 -1.10
C 0.21 0.26 -1.99
C 0.24 -0.82 0.97
C -0.41 -0.98 2.31
O 0.46 -1.75 0.23
N -1.23 0.48 -1.68
O -1.99 -0.46 -1.77
O -1.54 1.62 -1.35
H 1.40 0.96 1.24
H -0.26 1.26 0.71
H 0.34 -0.79 -2.19
H 0.44 0.87 -2.85
H 0.15 -0.45 3.08
H -0.48 -2.04 2.56
H -1.41 -0.54 2.28

Saddle point (Å), 207 kJ/mol above the start
C 0.19 0.63 0.57
C 0.68 1.03 -0.79
O 1.75 1.38 -1.13
C -0.31 -0.15 -2.06
C 0.67 -0.76 0.97
C 0.23 -1.22 2.33
O 1.33 -1.45 0.22
N -1.26 0.82 -1.81
O -2.45 0.67 -1.69
O -0.67 1.93 -1.43
H 0.57 1.36 1.29
H -0.90 0.66 0.63
H -0.69 -1.16 -2.06
H 0.41 0.13 -2.81
H 0.51 -0.49 3.09
H 0.67 -2.19 2.55
H -0.86 -1.30 2.34

Product (Å), 47 kJ/mol from the start
C 0.26 1.11 0.78
C 0.69 1.65 -0.55
O 1.44 2.57 -0.70
C -0.31 -0.96 -2.49
C 0.49 -0.38 0.96
C -0.25 -1.01 2.11
O 1.24 -0.99 0.24
N -0.67 -0.06 -1.63
O -1.60 -0.05 -0.82
O 0.17 1.12 -1.72
H 0.87 1.64 1.52
H -0.78 1.35 0.96
H -0.91 -1.84 -2.54
H 0.57 -0.77 -3.07
H -0.07 -0.45 3.03
H 0.08 -2.04 2.23
H -1.32 -0.98 1.90

Changing bonds at start, saddle and product (Å; atoms numbered as listed): C2–C4 1.52, 2.00, 3.39; C2–O10 2.87, 1.74, 1.39